Loss of acetylene, calculated barrier and reaction energy (electronic energies, gas phase; products apart; closed-shell steps only; machine-learned potential)

barrier, reaction energy in kJ/mol
C=CCC#CC(C)O → C#C.C=C=CC(C)O: 305 ± 2, 161 ± 1
C#CC(S)(CN)C(C)C → C#C.CC(C)C(=S)CN: 342 ± 3, 91 ± 3
C#CC(O)(CC)C(=C)C → C#C.C=C(C)C(=O)CC: 308 ± 2, 38 ± 2
C=CC(NC)C(=O)CS → C#C.CN/C=C(\O)CS: 326 ± 3, 185 ± 3
C#CC(C)NS → C#C.C/C=N\S: 314 ± 2, 79 ± 2
C=CC(C)C(=O)C=S → C#C.C/C=C(/O)C=S: 293 ± 2, 162 ± 2
C#CC(N)(O)C#CC(C)=O → C#C.CC(=O)C#CC(N)=O: 231 ± 3, -18 ± 3
C#CC(C)NS → C#C.C/C=N/S: 333 ± 2, 77 ± 2